Loss of ketene, calculated (gas phase, no zero-point energy; products apart; closed-shell steps only)

barrier, reaction energy in kJ/mol
CC(=O)Oc1cc(F)n[nH]1>>C=C=O.O=C1CC(F)=NN1  255 ± 3  138 ± 3
CC(=O)Cc1cc(CO)n[nH]1>>C=C=O.Cc1cc(CO)n[nH]1  403 ± 3  118 ± 3
CC(=O)Oc1cc(F)n[nH]1>>C=C=O.Oc1cc(F)n[nH]1  272 ± 3  148 ± 3
C=CCc1cc(C(C)=O)n[nH]1>>C=C=O.C=CCc1ccn[nH]1  380 ± 3  138 ± 3
CC(=O)Nc1cc(CC(=O)O)[nH]n1>>C=C=O.Nc1cc(CC(=O)O)[nH]n1  327 ± 4  170 ± 4
CC(=O)N(CF)C(=S)Cl>>C=C=O.FC/N=C(\S)Cl  217 ± 3  153 ± 3
CC(=O)c1cc(C#N)[nH]n1>>C=C=O.N#Cc1ccn[nH]1  385 ± 3  131 ± 3
COc1cc(OC(C)=O)n[nH]1>>C=C=O.COc1cc(=O)[nH][nH]1  203 ± 3  145 ± 3
CC([O-])=C=[N+]=O>>C=C=O.[C-]#[N+]O  222 ± 2  177 ± 2
CC(=O)SC(=O)C(CO)ON>>C=C=O.NOC(CO)C(O)=S  163 ± 3  130 ± 3
CC(=O)Oc1cc(C(F)F)n[nH]1>>C=C=O.O=C1CC(C(F)F)=NN1  254 ± 4  144 ± 4
CC#Cc1cc(CC(C)=O)n[nH]1>>C=C=O.CC#Cc1cc(C)n[nH]1  374 ± 4  117 ± 4